Lowest calculated barriers found (electronic energies, gas phase; products apart)

CC1(O)C=C1[C]O

| product | barrier (kJ/mol) | reaction energy (kJ/mol) |
|---|---|---|
| C/C(O)=C/C#CO | 18 ± 1 | -251 ± 1 |
| C#C/C(O)=C(\C)O | 82 ± 2 | -273 ± 2 |
| C=C([C]O)C(C)=O | 121 ± 1 | -191 ± 1 |

* * *

C[C@H](F)O[C@@]1(Cl)CN[C@@H]1S

| product | barrier (kJ/mol) | reaction energy (kJ/mol) |
|---|---|---|
| C[C@H](F)O[C@](Cl)(C=S)CN | 132 ± 3 | -22 ± 3 |
| C[C@H](F)OC1=CN[C@@H]1S.Cl | 196 ± 3 | +110 ± 3 |
| C[C@H](F)O[C@]1(Cl)C=NC1.S | 229 ± 3 | +85 ± 3 |